Isomers by computed energy, kJ/mol (gas phase, electronic energies; best shapes found)

C/C=C(/CCC)[SiH2]C < CC/C=C(\CC)[SiH2]C < C/C=C(\C[SiH3])CCC < CCCC1(CC)C[SiH2]1
0, 1 ± 2, 34 ± 2, 83 ± 2

[O-]C#P=[N+]=C=NCl < [C-]#[N+]P1C(=O)N1Cl < [O-]c1p[n+]#cn1Cl
0, 31 ± 9, 118 ± 9

C=C1CC1C(C)=S < C=C1C[C@]12S[C@@H]2C < C=C1C/C1=C(/C)S < C=CSC1=C(C)C1
0, 35 ± 2, 41 ± 2, 72 ± 2

N=C1CNC(=O)C1 < CC(=N)CN=C=O < N=C1CN=C(O)C1 < C/C(O)=N\CC#N < NC1=CN=C(O)C1
0, 39 ± 2, 45 ± 2, 55 ± 2, 61 ± 2

NC(C=O)C(=O)O < N[C@H]1C(=O)O[C@H]1O < N=CC(=O)O[CH-][OH2+]
0, 46 ± 2, 385 ± 3

C#CC1(S)N=C(F)N(C)C1=O < C#CC1(C=O)N=C(F)N(C)S1 < O=CC1=C=CCN(S)C(F)=N1 < C#CC(=C=O)/N=C(/F)N(C)S < C#C/C(C=O)=N\C(F)=[N+](\C)[S-]
0, 129 ± 3, 154 ± 3, 202 ± 3, 221 ± 3